Easiest reactions found, calculated (gas phase, no zero-point energy; reactants and products apart)

# C#C/C=C\C#N.Nc1ccccc1
  N#C[C@H]1C=C=C[C@H]2C(N)=CC=C[C@@H]12   barrier 38.8 ± 0.9 kcal/mol; ΔE +18.1 ± 0.9 kcal/mol
  C#C[C@H]1C=C=N[C@@H]2C=CC=C(N)[C@H]12   barrier 62.4 ± 0.9 kcal/mol; ΔE +51.0 ± 0.9 kcal/mol

* * *

# C=CC#N.Nc1ccccc1
  N#C[C@H]1C[C@H]2C=C[C@@H]1C=C2N   barrier 29.7 ± 0.8 kcal/mol; ΔE -0.6 ± 0.8 kcal/mol
  N#CCCC1C=CC=CC1=N   barrier 34.3 ± 0.8 kcal/mol; ΔE +2.1 ± 0.8 kcal/mol
  C[C@H](C#N)[C@@H]1C=CC=CC1=N   barrier 39.1 ± 0.8 kcal/mol; ΔE +2.0 ± 0.8 kcal/mol
  NC1=C[C@H]2N=C=CC[C@H]2C=C1   barrier 56.0 ± 0.8 kcal/mol; ΔE +49.1 ± 0.8 kcal/mol
  NC1=CC=C[C@H]2N=C=CC[C@@H]12   barrier 56.5 ± 0.8 kcal/mol; ΔE +48.3 ± 0.8 kcal/mol
  NC1=C[C@H]2CC=C=N[C@H]2C=C1   barrier 58.4 ± 0.8 kcal/mol; ΔE +50.1 ± 0.8 kcal/mol
  N=C=CCc1ccccc1N   barrier 58.7 ± 0.8 kcal/mol; ΔE -1.0 ± 0.8 kcal/mol

* * *

# N#C/C=C\N.Nc1ccccc1
  N#C[C@H]1[C@@H]2C=C[C@@H](C(N)=C2)[C@H]1N   barrier 39.2 ± 0.9 kcal/mol; ΔE +10.5 ± 0.8 kcal/mol
  N#C[C@H](CN)[C@@H]1C=CC=CC1=N   barrier 55.2 ± 0.8 kcal/mol; ΔE +13.8 ± 0.8 kcal/mol
  NC1=C[C@H]2N=C=C[C@@H](N)[C@H]2C=C1   barrier 66.7 ± 0.8 kcal/mol; ΔE +60.0 ± 0.8 kcal/mol
  NC=C=C=NC1C=CC=C(N)C1   barrier 73.5 ± 0.9 kcal/mol; ΔE +52.7 ± 0.8 kcal/mol

* * *

# B.N#C/C=C\Cl
  BC(C#N)CCl   barrier -3.6 ± 0.4 kcal/mol; ΔE -34.0 ± 0.4 kcal/mol

* * *

# B.N#C/C=C\Br
  BC(C#N)CBr   barrier -3.7 ± 0.4 kcal/mol; ΔE -35.3 ± 0.4 kcal/mol
  B/C(C#N)=C/Br.[H][H]   barrier 14.4 ± 0.4 kcal/mol; ΔE -5.7 ± 0.4 kcal/mol

* * *

# FB(F)F.N#C/C=C\C(F)F
  FB(F)/N=C(F)/C=C\C(F)F   barrier 36.6 ± 0.8 kcal/mol; ΔE +13.4 ± 0.8 kcal/mol
  N#C[C@H](B(F)F)[C@H](F)C(F)F   barrier 44.2 ± 0.8 kcal/mol; ΔE +21.2 ± 0.8 kcal/mol
  N#C[C@H](F)[C@H](B(F)F)C(F)F   barrier 48.7 ± 0.8 kcal/mol; ΔE +24.8 ± 0.8 kcal/mol
  FB(F)N=C=CC(F)C(F)F   barrier 56.8 ± 0.8 kcal/mol; ΔE +26.4 ± 0.8 kcal/mol
  F.N#C/C(=C\C(F)F)B(F)F   barrier 59.8 ± 0.8 kcal/mol; ΔE +30.0 ± 0.8 kcal/mol
  F.N#C/C=C\C(F)(F)B(F)F   barrier 77.2 ± 0.8 kcal/mol; ΔE +40.3 ± 0.8 kcal/mol

* * *

# C[Si](C)(C)/C=C/C#N.FB(F)F
  C[Si](C)(C)F.N#C/C=C/B(F)F   barrier 34.1 ± 0.9 kcal/mol; ΔE -5.4 ± 0.8 kcal/mol
  C[Si](C)(C)[C@H](B(F)F)[C@@H](F)C#N   barrier 43.2 ± 0.8 kcal/mol; ΔE +20.2 ± 0.8 kcal/mol

* * *

# FB(F)F.N#C/C=C/Br
  FB(F)/N=C(F)/C=C/Br   barrier 34.6 ± 0.6 kcal/mol; ΔE +11.4 ± 0.6 kcal/mol
  N#C[C@H](B(F)F)[C@@H](F)Br   barrier 44.0 ± 0.6 kcal/mol; ΔE +21.9 ± 0.6 kcal/mol
  N#C[C@H](F)[C@H](Br)B(F)F   barrier 52.1 ± 0.6 kcal/mol; ΔE +24.8 ± 0.6 kcal/mol
  F[B-](F)(F)/[NH+]=C1C=C\1Br   barrier 98.2 ± 0.6 kcal/mol; ΔE +22.5 ± 0.6 kcal/mol